Retro-[2+2] cycloaddition, calculated (gas phase, electronic energies; products apart; closed-shell steps only; machine-learned potential)

reaction energy, barrier in kJ/mol
O=C[C@H]1N2[C@@H](Cl)O[C@@]12CO | O=CC1N=C1CO.O=CCl | -6 ± 3 | 178 ± 3
CSC1(O)CCO1 | C=C(O)SC.C=O | 75 ± 2 | 216 ± 2
C=C1OC[C@H]2SC[C@@H]12 | C=C1C=CCO1.C=S | 108 ± 3 | 235 ± 9
CCCC1CNP1 | C=N.CCCC=P | 120 ± 2 | 245 ± 9
C=C[C@H](C)C[C@H]1CCS1 | C=C.C=CC(C)CC=S | 114 ± 3 | 261 ± 9
CSN1CCC1O | C=C.CS/N=C\O | 37 ± 2 | 289 ± 2